Computed barriers for different R in [R]C=CCO (loss of formaldehyde) (electronic energies, gas phase; products apart; closed-shell steps only; lowest routes found)

R = 2-thienyl: OC/C=C/c1cccs1 → C=Cc1cccs1.C=O

| R | barrier (kcal/mol) | reaction energy (kcal/mol) |
|---|---|---|
| dimethylamino | 64.5 ± 0.5 | +20.0 ± 0.5 |
| 2-thienyl | 71.4 ± 2.1 | +20.2 ± 0.6 |
| 4-methylphenyl | 72.0 ± 2.1 | +20.2 ± 0.5 |
| 4-fluorophenyl | 72.5 ± 2.2 | +20.1 ± 0.8 |
| propynyl | 73.1 ± 2.0 | +20.1 ± 0.3 |
| 4-pyridyl | 73.2 ± 2.1 | +20.0 ± 0.7 |
| methoxy | 73.6 ± 0.3 | +19.5 ± 0.2 |
| methylthio | 74.2 ± 2.0 | +19.9 ± 0.4 |
| cyclopropyl | 75.3 ± 2.0 | +18.9 ± 0.3 |
| bromo | 76.5 ± 2.0 | +19.6 ± 0.3 |
| trifluoromethoxy | 76.8 ± 2.1 | +19.1 ± 0.6 |
| ethyl | 77.1 ± 2.0 | +20.1 ± 0.2 |
| methyl | 77.2 ± 2.0 | +20.0 ± 0.2 |
| trimethylsilyl | 77.6 ± 2.1 | +20.6 ± 0.6 |
| allyl | 78.2 ± 2.0 | +20.1 ± 0.3 |
| silyl | 78.2 ± 2.0 | +20.6 ± 0.3 |
| difluoromethyl | 79.7 ± 2.1 | +19.8 ± 0.5 |